Calculated reactions, lowest barriers found (electronic energies, gas phase; relative to separate molecules; machine-learned potential)

reactant: BO/C=N/C.CCN=O
product: BOC(N=C)ONCC
barrier: 1.05 ± 0.03 eV
reaction energy: -0.92 ± 0.03 eV

reactant: C=C(SC)/C(F)=C(/C)N
product: CS/C(C)=C(\F)C(C)=N
barrier: 1.19 ± 0.03 eV
reaction energy: -0.07 ± 0.03 eV

reactant: C=C(SC)/C(F)=C(/C)N
product: CSC1=C(F)C(C)(N)C1
barrier: 2.08 ± 0.03 eV
reaction energy: 0.41 ± 0.03 eV

reactant: C=C(SC)/C(F)=C(/C)N
product: CS/C(C)=C(/F)C(C)=N
barrier: 2.63 ± 0.03 eV
reaction energy: -0.04 ± 0.03 eV

reactant: C=C(SC)/C(F)=C(/C)N
product: CCC(=S)/C(F)=C(/C)N
barrier: 3.38 ± 0.09 eV
reaction energy: -0.63 ± 0.03 eV